Isomers, calculated energies in kcal/mol (electronic energies, gas phase; best shapes found)

N[SiH]1[NH2+]CO/C1=C(/[O-])O < NCO/C(=[SiH]/N)C(=O)O < NCOC1(C(=O)O)N[SiH2]1 < NCOC1=C(O)ON[SiH2]1 < NCOC(=C=O)[SiH2]NO
0.0, 9.4 ± 0.6, 22.0 ± 0.6, 53.4 ± 0.6, 66.7 ± 0.6

CN1CCc2ccsc2C1 < C=CN(C)Cc1cccs1 < C=C1SC=CC1C/C=N/C < C[CH-]/[N+](C)=C\c1cccs1 < CN1CC2=C[C@H]3S[C@H]3[C@@H]1C2
0.0, 16.8 ± 0.7, 27.7 ± 0.7, 40.5 ± 0.7, 57.6 ± 0.7

C=C=COC/N=C/S < C=C=COC(N)C=S < C=C=CO[C@H]1N[C@@H]1S < C=C=CO[CH-]/[NH+]=C\S
0.0, 0.6 ± 0.6, 15.8 ± 0.6, 37.7 ± 0.6

CC1CCOC1=O < C=CC(C)C(=O)O < CCC1COC1=O < C[C@@H]1C(=O)[C@@H]1CO < C[C@H]1[C@H]2CO[C@@]12O
0.0, 8.8 ± 0.3, 16.2 ± 0.3, 53.3 ± 0.3, 59.1 ± 0.3

COC1CN(C)C=C(C)O1 < CO/C=C/N(C)CC(C)=O < C=C1CN(C)CC(OC)O1 < C=C(C)OC(/C=N\C)OC
0.0, 9.7 ± 0.7, 9.8 ± 0.7, 18.5 ± 0.7

C[C@H]1CC[C@H]1C(F)=S < C[C@H]1CC[C@]1(F)C=S < C/C=C/C/C=C(/F)S < C=CCC/C=C(\F)S < CC1CC/C1=C(\F)S
0.0, 5.6 ± 0.6, 7.5 ± 0.6, 8.6 ± 0.6, 10.6 ± 0.6

OCC(=S)C1=NCCOC1 < OC/C(S)=C1/COCC=N1 < C=C/N=C(\CO)C(=S)CO < O/C=C(/[S-])C1=[NH+]CCOC1 < SC1(C2=NCCOC2)CO1
0.0, 3.5 ± 0.7, 13.5 ± 0.7, 15.9 ± 0.7, 19.1 ± 0.7

CC(Br)(C=N)/C=C\NC(=O)F < CC(Br)(/C=C\N)/C=N\C(=O)F < C[C@]1(Br)C=CN[C@@](O)(F)N=C1 < CC(Br)(/C=N\C(=O)F)CC=N < C[C@]1(Br)[C@H]2C=N[C@@](O)(F)N[C@H]21 < C[C@]1(Br)[C@@H](C=N)[C@H]1/N=C(/O)F
0.0, 9.4 ± 0.8, 10.9 ± 0.8, 13.1 ± 0.8, 20.1 ± 0.8, 30.1 ± 0.8

CC(=O)/C=C/N(C)COC(F)(F)F < C=C(O)/C=C/N(C)COC(F)(F)F < CC(O)=C=CN(C)COC(F)(F)F < CN(COC(F)(F)F)CC1CC1=O
0.0, 12.5 ± 0.9, 29.0 ± 0.9, 34.7 ± 0.9

C/N=C(\C)C#CCN < C/N=C(C)/C=C1\CN1 < CNC(C)=C=C=CN < CNC(C)=C=C1CN1 < C[N-]C(C)=C=CC=[NH2+] < C/N=C(\C)C1=[C-]C[NH2+]1
0.0, 4.1 ± 0.6, 4.5 ± 0.6, 22.6 ± 0.6, 24.3 ± 0.6, 45.1 ± 0.6